Calculated reactions, lowest barriers found (gas phase, electronic energies; from a machine-learned potential)

C[C@]12CC[C@H](C1)N2C#N

| product | barrier (kcal/mol) | reaction energy (kcal/mol) |
|---|---|---|
| C=C1CCC(N=C=N)C1 | 39 ± 1 | -5 ± 1 |
| CC1=CCC(N=C=N)C1 | 48 ± 1 | -9 ± 1 |
| CC1(N=C=N)CC=CC1 | 52 ± 1 | -8 ± 1 |
| C=C(C)CC/C=N/C#N | 54 ± 2 | 2 ± 1 |
| CC1=CC(N=C=N)CC1 | 57 ± 2 | -8 ± 1 |